Easiest calculated reactions found for C=CCCCl, by partner (gas phase, no zero-point energy; relative to the pair in contact; products in contact; machine-learned potential, ±0.5 kcal/mol)

methoxide: C=CC=C.CO.[Cl-], barrier 0.8 kcal/mol, ΔE -36.4 kcal/mol
fluoride: C=CC=C.F.[Cl-], barrier 1.7 kcal/mol, ΔE -20.0 kcal/mol
hydroxide: C=CC=C.O.[Cl-], barrier 5.2 kcal/mol, ΔE -33.6 kcal/mol
methaniminium: [NH3+]CC/C=C/CCl, barrier 7.9 kcal/mol, ΔE -29.1 kcal/mol
cyanomethanide: C=CCCCC#N.[Cl-], barrier 10.2 kcal/mol, ΔE -49.8 kcal/mol
borohydride: B.C=CCC.[Cl-], barrier 19.4 kcal/mol, ΔE -11.6 kcal/mol
acetylium: C=C=[O+]C(C)CCCl, barrier 21.2 kcal/mol, ΔE 6.9 kcal/mol